Substituent effects on [R]C1C=CCC1 with methylamine (addition), computed (gas phase, electronic energies; relative to separate molecules; closed-shell steps only; lowest routes found; from a machine-learned potential, ±0.6 kcal/mol)

R = acetoxy: CC(=O)OC1C=CCC1.CN → CN[C@@H]1CC[C@H](OC(C)=O)C1

R,barrier / kcal/mol,reaction energy / kcal/mol
acetamido,45.9,-17.5
acetoxy,47.8,-17.5
silyl,48.4,-16.9
aminomethyl,54.0,-17.3
H,55.1,-17.5